Computed reactions, easiest found (electronic energies, gas phase; products apart; ±0.7 kcal/mol)

{"reactant": "C[SiH](C)C(C)(C)C(C)(C)C=O", "reactions_kcal_mol": [{"product": "C=C(C)[SiH](C)C.CC(C)=CO", "barrier": 54, "reaction_energy": 25}, {"product": "CC(C)C(=O)C(C)(C)[SiH](C)C", "barrier": 65, "reaction_energy": -12}, {"product": "C=C(C)[SiH](C)C.CC(C)C=O", "barrier": 90, "reaction_energy": 18}]}

{"reactant": "C=NCC1OC(=O)CC1=C", "reactions_kcal_mol": [{"product": "C=NCCC1=COC(=O)C1", "barrier": 32, "reaction_energy": 1, "type": "[3,3] sigmatropic shift"}, {"product": "C=NC/C=C1\\COC(=O)C1", "barrier": 73, "reaction_energy": 4, "type": "[3,3] sigmatropic shift"}, {"product": "C=N/C=C\\C(=C)CC(=O)O", "barrier": 73, "reaction_energy": 2}, {"product": "O=C1CC2=CCNCC2O1", "barrier": 80, "reaction_energy": -15}]}

{"reactant": "O[C@H]1NC[C@]1(F)CCl", "reactions_kcal_mol": [{"product": "NCC(F)(C=O)CCl", "barrier": 41, "reaction_energy": -10}]}